Loss of acetic acid, calculated barrier and reaction energy (electronic energies, gas phase; products apart; closed-shell steps only; ±2 kJ/mol)

(barrier, reaction energy; kJ/mol)
- CSPCOC(C)=O → C=PSC.CC(=O)O: 234, 44
- CPOC(C)=O → C=P.CC(=O)O: 191, 138
- CC(=O)OCPC(=O)O → C=PC(=O)O.CC(=O)O: 242, 57
- CC(=O)OPCCN → CC(=O)O.NCC=P: 194, 126
- CC(=O)OPCS(C)(=O)=O → CC(=O)O.CS(=O)(=O)C=P: 162, 137
- CC(=O)OCP → C=P.CC(=O)O: 171, 56
- C=C(C)CPOC(C)=O → CC(=O)O.CC1=CPC1: 247, 108
- CC(=O)OPCC(F)(F)F → CC(=O)O.FC(F)(F)C=P: 272, 143